Calculated start, saddle point and product (gas phase, electronic energies; ±1.4 kcal/mol)

O[C@@H]1C[C@@H](SP)CC1=S → C=C(C/C(S)=C/O)SP

Start (Å)
O 2.2 1.0 1.7
C 1.1 0.8 0.8
C 0.2 -0.4 1.1
C -0.1 -1.0 -0.3
S -1.8 -1.7 -0.5
P -2.9 0.1 -0.2
C 0.3 0.0 -1.3
C 1.5 0.7 -0.7
S 2.9 1.0 -1.3
H 2.9 1.3 1.1
H 0.5 1.8 0.8
H -0.7 -0.1 1.6
H 0.8 -1.1 1.7
H 0.5 -1.9 -0.4
H -3.7 0.0 -1.3
H -3.9 -0.5 0.7
H -0.5 0.8 -1.4
H 0.5 -0.4 -2.3

Saddle point (Å), 61.5 kcal/mol above the start
O 3.0 2.2 0.9
C 1.7 2.0 0.4
C -0.5 -0.7 1.3
C -0.2 -0.7 -0.1
S -1.2 -1.9 -1.1
P -3.1 -1.4 -0.4
C -0.0 0.7 -0.8
C 1.4 1.0 -0.4
S 2.5 -0.2 -1.0
H 3.5 1.5 0.5
H 1.0 2.7 0.8
H -0.3 0.3 1.8
H -0.8 -1.6 1.8
H 0.9 -1.1 -0.3
H -3.8 -1.9 -1.6
H -3.4 -2.6 0.3
H -0.8 1.4 -0.3
H -0.2 0.6 -1.8

Product (Å), 14.2 kcal/mol from the start
O 2.9 2.5 0.6
C 1.7 2.1 0.0
C -0.6 -0.5 1.2
C -0.8 -0.4 -0.1
S -2.0 -1.2 -1.1
P -3.4 -1.9 0.3
C 0.1 0.6 -1.0
C 1.4 0.9 -0.4
S 2.7 -0.3 -0.5
H 3.5 1.7 0.6
H 1.0 2.9 0.0
H 0.2 0.0 1.7
H -1.2 -1.2 1.8
H 2.2 -1.1 0.5
H -4.4 -2.0 -0.6
H -3.1 -3.2 0.3
H -0.5 1.5 -1.1
H 0.2 0.1 -2.0

Bond lengths, start to saddle to product (Å; atoms in order): C2–C3 1.54, 3.59, 3.67; C4–H14 1.09, 1.21, 3.09; S9–H14 3.89, 1.95, 1.34